Calculated barriers (electronic energies, gas phase; relative to separate molecules; closed-shell steps only; ±3 kJ/mol)

# CC1=CN1C.C[C@@H]1NC[C@@H]1Cl
→ CC1NCC2(C)[CH-][N+]2(C)C1Cl: barrier 269 kJ/mol

* * *

# C=C=CC(N)SC(C)=O
→ C=C=CC=N.CC(O)=S: barrier 96 kJ/mol
→ C=C(/C=C/N)OC(C)=S: barrier 131 kJ/mol  ([3,3] sigmatropic shift)
→ C=C(/C=C\N)OC(C)=S: barrier 132 kJ/mol  ([3,3] sigmatropic shift)
→ C#CC.CC(=O)SC=N: barrier 224 kJ/mol
→ C=C=CC(N)SC(=C)O: barrier 306 kJ/mol  ([1,3] hydrogen shift)